Loss of water, calculated (gas phase, no zero-point energy; products apart, ions in contact; closed-shell steps only; from a machine-learned potential)

barrier, reaction energy in kJ/mol
COc1ccc(CC(O)=[OH+])cc1>>COc1ccc(CC#[O+])cc1.O  218 ± 2  +69 ± 2
C/C=C(\CC(C)O)NC>>C=CC/C(=C\C)NC.O  306 ± 3  +66 ± 3
C#C/C(C)=C/NO>>C#CC(=C)C=N.O  175 ± 9  -98 ± 2
OC(F)CCBr>>F/C=C/CBr.O  322 ± 2  +100 ± 2
C[SiH2][C@H](C)[C@](C)(O)S>>C[SiH2]C(C)C(C)=S.O  166 ± 2  +32 ± 2
C=C(C)CC(O)=[OH+]>>C=C(C)CC#[O+].O  221 ± 1  +67 ± 1